Computed reactions and their energies (gas phase, electronic energies; products apart; ±2 kJ/mol)

C/N=C/[C:1]1(CO)N[CH2:2]1>>C/N=C/[C-:1](CO)[NH+]=[CH2:2]
broken C1–C2
ΔE 50 kJ/mol

OC[C:2]1(/C=N/[CH3:1])C[NH:3]1>>OC/[C:2](=C\N=[CH2:1])C[NH2:3]
broken C1–H4, C2–N3; formed N3–H4
ΔE -27 kJ/mol

CC/[CH:1]=C\C=N/C#[CH:2]>>CC[CH:1]1C=CN=C=[CH:2]1
formed C1–C2
ΔE 18 kJ/mol

CC/C=[CH:1]\C=N/C#[CH:2]>>CCC=[C:1]=CN=C=[CH2:2]
broken C1–H3; formed C2–H3
ΔE 24 kJ/mol

C#C/[N:3]=[CH:2]\[CH:1]=C/[CH2:4]C>>C#C[N:3]1[CH:1](/C=[CH:4]/C)[CH2:2]1
broken C4–H5; formed C1–N3, C2–H5
ΔE 82 kJ/mol

CC/C=C\C=[N:1]/C#[CH:2]>>CC/C=C\C=[N+:1]1[C-]=[CH:2]/1
formed N1–C2
ΔE 201 kJ/mol

N[C@]1([C@:1]2([OH:2])C[S:3]2)CP1>>NC1([C:1](C[SH:3])=[O:2])CP1
broken C1–S3, O2–H4; formed S3–H4
ΔE -39 kJ/mol

N[C@:1]1([C@:2]2(O)C[S:3]2)C[PH:4]1>>N[C:1]1=[C:2](O)C[S:3][PH:4]C1
broken C1–P4, C2–S3; formed S3–P4
ΔE -132 kJ/mol

O[C@@]1([C@@:2]2([NH2:1])C[PH:3]2)CS1>>OC1([C:2](C[PH2:3])=[NH:1])CS1
broken N1–H4, C2–P3; formed P3–H4
ΔE -18 kJ/mol

CC[N:1](N(CO)[OH:3])[Br:2]>>CC/[N:1]=[N+](\CO)[O-:3].[BrH:2]
broken N1–Br2, O3–H4; formed Br2–H4
ΔE -8 kJ/mol

CCN(Br)[N:1]([OH:2])[CH2:3]O>>CCN(Br)/[N:1]=[CH:3]\O.[OH2:2]
broken N1–O2, C3–H4; formed O2–H4
ΔE -116 kJ/mol

C[CH2:1][N:2](N(O)CO)[Br:3]>>C[CH:1]([NH:2]N(O)CO)[Br:3]
broken C1–H4, N2–Br3; formed C1–Br3, N2–H4
ΔE -89 kJ/mol